Loss of bromide, calculated barrier and reaction energy (gas phase, electronic energies; relative to the pair in contact; products in contact; ±2 kJ/mol)

barrier, reaction energy in kJ/mol
N=CBr.O=P([O-])(O)O>>C#N.O=P(O)(O)O.[Br-]  2  -108
N=CBr.O=P([O-])(O)O>>O=P(O)(O)O.[Br-].[C-]#[NH+]  101  -64
CC(=O)[O-].N=CBr>>CC(=O)O.[Br-].[C-]#[NH+]  13  -127
N=CBr.[C-]#N>>C#N.C#N.[Br-]  7  -156
N=CBr.[C-]#N>>C#N.[Br-].[C-]#[NH+]  12  -130